Easiest reactions found, calculated (gas phase, electronic energies; reactants and products apart; closed-shell steps only)

Start: C/N=N\C(=O)CO
→ C=N/N=C(\O)CO: energy change -15 ± 1 kcal/mol, barrier 33 ± 1 kcal/mol  ([1,5] hydrogen shift)

Start: CC1CC(=O)N1
→ C=CC.N=C=O: energy change 12 ± 1 kcal/mol, barrier 50 ± 1 kcal/mol  (retro-[2+2] cycloaddition)
→ C=C=O.CC=N: energy change 34 ± 1 kcal/mol, barrier 56 ± 1 kcal/mol  (retro-[2+2] cycloaddition)
→ CC1CC(O)=N1: energy change 15 ± 1 kcal/mol, barrier 63 ± 1 kcal/mol  ([1,3] hydrogen shift)
→ CC1C=C(O)N1: energy change 32 ± 1 kcal/mol, barrier 88 ± 1 kcal/mol  ([1,3] hydrogen shift)
→ CC(C)N=C=O: energy change -9 ± 1 kcal/mol, barrier 99 ± 1 kcal/mol

Start: O=CC1NO1.PSC1=NCC1
→ O[C@H]([C@@H]1NO1)N1CC=C1SP: energy change -6 ± 1 kcal/mol, barrier 31 ± 1 kcal/mol  (addition)
→ C1CC(SPOCC2NO2)=N1: energy change -28 ± 1 kcal/mol, barrier 40 ± 1 kcal/mol  (addition)

Start: CNC(C)CCOC
→ C/C=N/C.C=C.CO: energy change 34 ± 1 kcal/mol, barrier 87 ± 1 kcal/mol
→ C=O.CCC(C)NC: energy change 10 ± 1 kcal/mol, barrier 89 ± 2 kcal/mol  (loss of formaldehyde)
→ C/C=N/C.CCOC: energy change 15 ± 1 kcal/mol, barrier 103 ± 1 kcal/mol

Start: C#CC[C@H]1NC(=O)[C@@H]1c1ccc(Cl)cc1
→ C#CC/C=[NH+]/C([O-])=C/c1ccc(Cl)cc1: energy change 34 ± 1 kcal/mol, barrier 45 ± 1 kcal/mol  (ring opening)
→ C#CC/C=C/c1ccc(Cl)cc1.N=C=O: energy change 9 ± 1 kcal/mol, barrier 54 ± 1 kcal/mol  (retro-[2+2] cycloaddition)
→ C#CCC(Cc1ccc(Cl)cc1)N=C=O: energy change -9 ± 1 kcal/mol, barrier 97 ± 1 kcal/mol
→ C#CC[C@@H]1[C@@H](c2ccc(Cl)cc2)N1C=O: energy change 21 ± 1 kcal/mol, barrier 99 ± 2 kcal/mol

Start: CC[C@H]1NC(=O)[C@@H]1N(C)C
→ CC/C=C/N(C)C.N=C=O: energy change 8 ± 1 kcal/mol, barrier 50 ± 1 kcal/mol  (retro-[2+2] cycloaddition)
→ CC[C@H]1N=C(O)[C@@H]1N(C)C: energy change 16 ± 1 kcal/mol, barrier 65 ± 1 kcal/mol  ([1,3] hydrogen shift)
→ CCC=N.CN(C)C=C=O: energy change 43 ± 1 kcal/mol, barrier 67 ± 1 kcal/mol  (retro-[2+2] cycloaddition)
→ C=NC.CCC1C=C(O)N1: energy change 47 ± 1 kcal/mol, barrier 81 ± 1 kcal/mol
→ CCC(N)C(=C=O)N(C)C: energy change 22 ± 1 kcal/mol, barrier 82 ± 1 kcal/mol
→ CCC1NC(O)=C1N(C)C: energy change 31 ± 1 kcal/mol, barrier 91 ± 1 kcal/mol  ([1,3] hydrogen shift)
→ CC[C@@H]1[C@@H](N(C)C)N1C=O: energy change 19 ± 1 kcal/mol, barrier 96 ± 1 kcal/mol

Start: C=C(C)C(F)(CBr)C(=O)CC
→ C=C(C)/C(=C/Br)C(=O)CC.F: energy change 14 ± 1 kcal/mol, barrier 64 ± 1 kcal/mol  (loss of hydrogen fluoride)
→ C=C1C[C@](O)(CC)[C@@]1(F)CBr: energy change 16 ± 1 kcal/mol, barrier 68 ± 1 kcal/mol
→ C#CC.CC/C(O)=C(\F)CBr: energy change 51 ± 1 kcal/mol, barrier 80 ± 1 kcal/mol

Start: CO[C@H]1C(=O)N[C@@H]1c1ccncc1
→ CO/C=C/c1ccncc1.N=C=O: energy change 3 ± 1 kcal/mol, barrier 52 ± 1 kcal/mol  (retro-[2+2] cycloaddition)
→ CO/C=C1\NC=C2C=CN=CC2O1: energy change 38 ± 1 kcal/mol, barrier 72 ± 1 kcal/mol  ([3,3] sigmatropic shift)
→ COC1O/C1=N/Cc1ccncc1: energy change 35 ± 1 kcal/mol, barrier 115 ± 1 kcal/mol